Isomers, calculated energies in kcal/mol (gas phase, electronic energies; best shapes found)

isomer,energy
C=CC1=CCCC1(F)N=O,0
C=C=C(C=C)/C(CF)=N\O,20 ± 2
C=CC(C=C)=C(CF)N=O,21 ± 2
C=CC1=CCC1(CF)N=O,27 ± 2

isomer,energy
O=CC1CCCCC1,0
C[C@@H]1CCC[C@@H]1C=O,5 ± 1
CC1CCC/C1=C\O,11 ± 1
CC1CCC=C1CO,13 ± 1
C=C1CCCC1CO,15 ± 1
C1CCC2(CC1)CO2,18 ± 1
OC[C@]12CCC[C@H]1C2,19 ± 1
C[C@@H]1CCC[C@@]12CO2,25 ± 1

isomer,energy
C=C[SiH](C)CN,0
C[C@H]1NC[Si@@H]1C,8 ± 1
CC1[NH2+]C[Si-]1C,44 ± 1

isomer,energy
O=C(F)C(C=S)=C(O)O,0
O=C(O)/C(=C\S)C(=O)F,0
O=C(O)C(C=S)C(=O)F,13 ± 1
O=C(O)/C(C=S)=C(\O)F,15 ± 1

isomer,energy
CC(C)C1COC(=O)N1,0
C[C@H]1CC(=O)N[C@@H]1CO,3 ± 1
CC(C)C1COC(O)=N1,15 ± 1
CC(C)C(CO)N=C=O,16 ± 1
C[C@@H](CO)[C@H](C)N=C=O,16 ± 1

isomer,energy
C=C1OC1(S)C(C)=N,0
C#CO/C(S)=C(\C)N,16 ± 1
C=C=[O+]/C([S-])=C(\C)N,27 ± 2

isomer,energy
CC(C)CN(C)C(=O)CO,0
C[C@H]1CN(C)[C@@](O)(CO)C1,10 ± 1
CC(C)CN(C)C1(O)CO1,36 ± 1

isomer,energy
CS(=O)C1=CCCS1(=O)=O,0
C[S+](O)C1=S(=O)([O-])CC=C1,16 ± 1
[CH2-][S+](O)C1=CCCS1(=O)=O,31 ± 1
CS(=O)C1=CCC=S1(=O)O,44 ± 1

isomer,energy
CN1CC(C)(C)C([SiH3])C1=O,0
CC1CCN(C(=O)C[SiH3])C1,3 ± 1
C=C(C)CN(C)C(=O)[SiH2]C,17 ± 1
C=C(C)CN(C)C(=O)C[SiH3],21 ± 1
CC/C(C)=C\N=C(/O)C[SiH3],24 ± 1
C=C(C)CO/C(C[SiH3])=N/C,39 ± 1

isomer,energy
C=C(N)C(C)(F)Br,0
C/C(Br)=C(/N)CF,2 ± 1
C[C@]1(Br)C[C@]1(N)F,10 ± 1
C/C(Br)=C(/[NH3+])[CH-]F,68 ± 1